Easiest reactions found, calculated (gas phase, electronic energies; products apart; closed-shell steps only)

CCC1=CC(C(C)C)C1

| product | reaction energy (kcal/mol) | barrier (kcal/mol) | kind |
|---|---|---|---|
| C=C(/C=C/C(C)C)CC | -9 ± 1 | 36 ± 1 | ring opening |
| C=C(/C=C\C(C)C)CC | -6 ± 1 | 40 ± 1 | ring opening |

COC#CSC(C)(O)CN

| product | reaction energy (kcal/mol) | barrier (kcal/mol) | kind |
|---|---|---|---|
| CC(=O)CN.COC=C=S | 2 ± 1 | 34 ± 1 |  |
| C/C(O)=C/N.COC=C=S | 8 ± 1 | 44 ± 1 |  |
| C/C(O)=C\N.COC=C=S | 13 ± 1 | 48 ± 1 |  |
| C/C(O)=C/N.COC#CS | 22 ± 1 | 57 ± 1 |  |
| CO[C@H]1[C]S[C@@](C)(O)CN1 | 12 ± 1 | 62 ± 2 |  |

CC(=O)C1=CC(CC#N)C1

| product | reaction energy (kcal/mol) | barrier (kcal/mol) | kind |
|---|---|---|---|
| C=C(/C=C/CC#N)C(C)=O | -7 ± 1 | 36 ± 1 | ring opening |
| C=C=NC1(C(C)=O)C=CC1 | 34 ± 1 | 58 ± 1 | [3,3] sigmatropic shift |

NC(=O)C1=CC(CF)C1

| product | reaction energy (kcal/mol) | barrier (kcal/mol) | kind |
|---|---|---|---|
| C=C(/C=C\CF)C(N)=O | -6 ± 1 | 36 ± 1 | ring opening |
| N=C(O)C1=CC(CF)C1 | 10 ± 1 | 46 ± 1 | [1,3] hydrogen shift |
| C=C1C=C(C(N)=O)C1.F | 11 ± 1 | 65 ± 1 | loss of hydrogen fluoride |
| N/C(O)=C1\C=C(CF)C1 | 24 ± 1 | 76 ± 1 | [1,5] hydrogen shift |
| NC(=O)C1=CCC(F)C1 | -28 ± 1 | 78 ± 1 |  |
| FCC1C=CC1.N=C=O | 19 ± 1 | 79 ± 1 | loss of isocyanic acid |

CNO[C@]12C[C@H]1[C@@]21C=NC=N1

| product | reaction energy (kcal/mol) | barrier (kcal/mol) | kind |
|---|---|---|---|
| CNO[C@]12C[C@H]1N1C=NC=C12 | -3 ± 1 | 41 ± 1 | [1,5] shift of a group |

O=C(O)CC1=CCC1

| product | reaction energy (kcal/mol) | barrier (kcal/mol) | kind |
|---|---|---|---|
| C=CC(=C)CC(=O)O | -9 ± 1 | 37 ± 1 | ring opening |
| C=C1CCC1.O=C=O | -5 ± 1 | 42 ± 1 | loss of carbon dioxide |
| OC(O)=CC1=CCC1 | 21 ± 1 | 73 ± 1 | [1,3] hydrogen shift |
| CC1=CCC1.O=C=O | -6 ± 1 | 75 ± 1 | loss of carbon dioxide |
| O=C1C[C@H]2CC[C@@H]2O1 | 15 ± 1 | 76 ± 1 |  |
| OC1(O)CC2=CCC21 | 54 ± 1 | 87 ± 1 |  |
| O[C@H]1CC2=CC[C@@H]2O1 | 31 ± 1 | 94 ± 1 |  |

CN=C=C(O)[C@](C)(N)[C@H]1NO1

| product | reaction energy (kcal/mol) | barrier (kcal/mol) | kind |
|---|---|---|---|
| CN=C=C(O)C(C)=N.NC=O | -56 ± 1 | 35 ± 2 |  |

FCC(F)=C=S

| product | reaction energy (kcal/mol) | barrier (kcal/mol) | kind |
|---|---|---|---|
| C=C(F)C(F)=S | -19 ± 1 | 52 ± 1 | [1,3] shift of a group |
| F/C=C(\F)C=S | -10 ± 1 | 54 ± 1 | [1,3] hydrogen shift |
| C=C(F)[C]SF | 14 ± 1 | 62 ± 1 | [1,4] shift of a group |
| FCC#CSF | 18 ± 1 | 73 ± 1 | [1,3] shift of a group |
| F.FC=C=C=S | 11 ± 1 | 76 ± 1 | loss of hydrogen fluoride |